Loss of ethylene: 12 computed examples (gas phase, electronic energies; products apart; closed-shell steps only; ±0.03 eV)

barrier, reaction energy in eV
- C=NC(=C)C(O)CC → C=C.C=N/C(C)=C\O: 2.41, 0.82
- CCN(C)/C=N/C → C/N=C/NC.C=C: 2.44, 0.95
- CCSC(=O)C1(C)CP1C → C=C.CP1CC1(C)C(O)=S: 2.47, 1.38
- CC#CC(C)(S)CC → C=C.CC=C=C(C)S: 2.64, 1.18
- C=C[C@H](CC)N[C@@H](C)O → C/C=C\NC(C)O.C=C: 2.73, 0.98
- C=NCC(=O)C(S)(CC)OC → C=C.C=NC/C(O)=C(/S)OC: 2.74, 1.45
- CCN(C)/C=N/C → C/N=C\NC.C=C: 2.75, 1.26
- C=CO/C(=N\C)C(O)C=O → C=C.C=NC(=O)C(O)C=O: 2.95, 0.42
- C=C/C(CC)=N/C[SiH3] → C=C.CC=C=NC[SiH3]: 3.12, 1.57
- CCCN/C=N/CC → C=C.CCCNC=N: 3.20, 0.93
- CCSC(=O)C1(C)CP1C → C=C.CP1CC1(C)C(=O)S: 3.37, 1.23
- CCCCP(CC)CO → C=C.CCCCPCO: 3.43, 1.30